Dissociation, calculated barrier and reaction energy (electronic energies, gas phase; products in contact; from a machine-learned potential)

barrier, reaction energy in kcal/mol
CCC(O)(Br)NC | CC/C(O)=[NH+]\C.[Br-] | 4.0 ± 0.6 | -12.5 ± 0.6
CNC(=O)C(C)(F)NCCl | C=[NH+]C(C)(F)C(=O)NC.[Cl-] | 26.2 ± 0.7 | +12.8 ± 0.7
C=C(N)OC(N)=C=O | C=C(N)[O-].[NH2+]=C=C=O | 34.8 ± 0.6 | +33.4 ± 2.1
NC(Cl)(N=S)OCO | NC(Cl)=[N+]=S.[O-]CO | 40.5 ± 2.1 | +40.0 ± 2.1